Easiest reactions found, calculated (gas phase, no zero-point energy; relative to separate molecules; products apart, ions in contact; closed-shell steps only; from a machine-learned potential)

reaction, barrier, reaction energy (eV)
N#Cc1ccc(CCO[N+](=O)[O-])cc1>>N#Cc1ccc(CC=O)cc1.O=NO  1.97 ± 0.05  -0.76 ± 0.04
CC[C@H](F)[C@H](C)CO>>C/C=C\C(C)CO.F  2.78 ± 0.02  0.63 ± 0.02
CC[C@H](F)[C@H](C)CO>>C=C(C)C(F)CC.O  3.14 ± 0.02  0.49 ± 0.02
CC[C@H](F)[C@H](C)CO>>C=O.CCC(F)CC  4.10 ± 0.03  0.83 ± 0.02
Cc1ccc(C(C)O[N+](=O)[O-])cc1>>CC(=O)c1ccc(C)cc1.O=NO  1.91 ± 0.04  -1.05 ± 0.04
Cc1ccc(C(C)O[N+](=O)[O-])cc1>>CON=O.Cc1ccc(C=O)cc1  4.23 ± 0.10  -0.40 ± 0.04
CSP(S)C(F)C(C)C>>CC(C)C(F)P=S.CS  1.48 ± 0.03  1.27 ± 0.03
CSP(S)C(F)C(C)C>>CSC(C(C)C)P(F)S  2.01 ± 0.03  -0.63 ± 0.03
CSP(S)C(F)C(C)C>>CSP(S)C=C(C)C.F  2.53 ± 0.03  0.33 ± 0.03
CC/C=C/C1=COO1.OC=C=CS>>CCC(/C=C1\COO1)SC=C=CO  1.07 ± 0.04  -1.01 ± 0.04
CC/C=C/C1=COO1.OC=C=CS>>CCC1[SH+][CH-]/C(=C/O)C1C1=COO1  1.07 ± 0.04  0.03 ± 0.04
CC(=S)C(=O)C1CN1C>>C=NC/C=C(\O)C(C)=S  1.46 ± 0.03  -0.56 ± 0.03
CC(=S)C(=O)C1CN1C>>C=C1S[C@]1(O)[C@@H]1CN1C  1.95 ± 0.03  0.64 ± 0.03
CC(=S)C(=O)C1CN1C>>CC(=S)/C(O)=C1/CN1C  3.06 ± 0.03  0.43 ± 0.03
O=C=C=C1CCO1>>C=C.O=C=C=C=O  1.97 ± 0.02  -0.45 ± 0.01
O=C=C=C1CCO1>>C=C=C=C=O.C=O  2.49 ± 0.09  1.23 ± 0.01
O=C=C=C1CCO1>>O=C=CC1=CCO1  3.28 ± 0.01  0.05 ± 0.01
O=C=C=C1CCO1>>OC#CC1=CCO1  3.65 ± 0.01  1.46 ± 0.01
O=C=C=C1CCO1>>O=C=C=C=CCO  3.77 ± 0.01  0.40 ± 0.01
NOB(SC#CF)SC(=O)Br>>O=C(Br)SB1ON/C(=C\F)S1  1.80 ± 0.09  -2.34 ± 0.04
C=NC1=CCN1N>>C=C/C(N=C)=N/N  0.92 ± 0.02  -1.07 ± 0.02
C=NC1=CCN1N>>NN1CC2CN=C21  1.99 ± 0.02  0.98 ± 0.02
C=C(OCN)C1CCP1>>C=N.CC(=O)C1CCP1  1.52 ± 0.03  0.29 ± 0.03
C=C(OCN)C1CCP1>>C=C(O)C1CCP1.C=N  2.33 ± 0.03  0.83 ± 0.03
C=C(OCN)C1CCP1>>C=C(CP1CC1)OCN  4.58 ± 0.09  -0.03 ± 0.03
C=C1CCCS1.ClOOCl>>ClCC1=[S+]CCC1.[O-]OCl  0.63 ± 0.09  -0.31 ± 0.09
CN/C(C(=N)CO)=C(\C)CO>>CN/C(=C(/N)CO)C1(C)CO1  1.50 ± 0.03  0.70 ± 0.03
CN/C(C(=N)CO)=C(\C)CO>>CNC(/C(C)=C\O)=C(/N)CO  1.68 ± 0.03  -0.05 ± 0.03
CN/C(C(=N)CO)=C(\C)CO>>CN[C@]1([C@H](C)CO)OCC1=N  1.70 ± 0.03  0.41 ± 0.03
CN/C(C(=N)CO)=C(\C)CO>>C=O.CN/C(C=N)=C(\C)CO  4.30 ± 0.03  0.99 ± 0.03